[1,3] hydrogen shift: 6 computed examples (gas phase, electronic energies; closed-shell steps only; from a machine-learned potential, ±0.5 kcal/mol)

reaction energy in kcal/mol
CN/C(C#N)=C/N | C/N=C(\C#N)CN | 2
CCCC[SiH2]SN | CCCC[SiH-]S[NH3+] | 44
C=C(O)[Si@H](C)[C@@](C)(O)Cl | CC(=O)[Si@H](C)[C@@](C)(O)Cl | -7
CC(=C=C=C=NO)CBr | CC(=C=C=CN=O)CBr | 1
C/N=C/C(N)CC#N | C/N=[C-]/C([NH3+])CC#N | 64
O=c1ccs[nH]1 | OC1=C=CSN1 | 48